Computed reactions and their energies (electronic energies, gas phase; products apart; closed-shell steps only; ±0.5 kcal/mol)

CC1CCC([OH:3])=C1[CH:1](C)[CH3:2] → CC1CCC(=[O:3])/C1=[CH:1]\C.[CH4:2] (loss of methane): broken C1-C2, O3-H4; formed C2-H4; ΔE = +7 kcal/mol

CC(C)[C:1]1=[C:2](O)CC[CH:3]1C → CC(C)[C@H:1]1[C@:2]2(O)CC[C@:3]12C (rearrangement): broken C3-H4; formed C1-H4, C2-C3; ΔE = +31 kcal/mol

CC(C)[C:1]1=[C:2](O)CC[CH:3]1C → CC(C)[C@H:1]1[C@@:2]2(O)CC[C@@:3]12C (rearrangement): broken C3-H4; formed C1-H4, C2-C3; ΔE = +31 kcal/mol

CC(C)C1=[C:1]([OH:2])[CH2:3]CC1C → CC(C)C(C(C)C[CH3:3])=[C:1]=[O:2] (rearrangement): broken C1-C3, O2-H4; formed C3-H4; ΔE = +12 kcal/mol